Computed barriers and reaction energies (electronic energies, gas phase; reactants and products apart; from a machine-learned potential, ±0.7 kcal/mol)

C(C1NS1)[CH:4]=[CH2:3].C[PH:1]/C=[C:2]1/CO1>>C/[P:1]=C\[C@@:2]1([CH2:3][CH2:4]C[C@H]2NS2)CO1
broken P1–H5; formed C2–C3, H5–C4
barrier 27.2 kcal/mol, ΔE -33.1 kcal/mol

C(C1NS1)[CH:4]=[CH2:3].CP/[CH:1]=C1\O[CH2:2]1>>CP[C@H:1](C1=[CH:2]O1)[C@H:4](C[C@H]1NS1)[CH3:3]
broken C2–H5; formed C1–C4, H5–C3
barrier 54.0 kcal/mol, ΔE 13.5 kcal/mol


CCC[C:2](C)(C(Cl)=[CH2:1])[O:3][CH3:4]>>CCC/[C:2](C)=C(\Cl)[CH3:1].[O:3]=[CH2:4]
broken C2–O3, C4–H5; formed C1–H5
barrier 47.6 kcal/mol, ΔE 7.6 kcal/mol

CO[C:2](C)(C(Cl)=[CH2:1])[CH2:3][CH2:4]C>>CO/[C:2](C)=C(/Cl)[CH3:1].C[CH:4]=[CH2:3]
broken C2–C3, C4–H5; formed C1–H5
barrier 58.9 kcal/mol, ΔE 21.6 kcal/mol

C=C(Cl)[C:1](CCC)([CH3:2])[O:3]C>>C=C(Cl)[C:1](CCC)=[CH2:2].C[OH:3]
broken C1–O3, C2–H4; formed O3–H4
barrier 69.0 kcal/mol, ΔE 15.5 kcal/mol

CCCC(C)(OC)[C:2](=[CH2:1])[Cl:3]>>CCCC(C)(OC)/[CH:2]=[CH:1]\[Cl:3]
broken C1–H4, C2–Cl3; formed C1–Cl3, C2–H4
barrier 91.2 kcal/mol, ΔE 3.3 kcal/mol

CCCC(C)(C(Cl)=[CH2:1])[O:2][CH3:3]>>CCCC(C)(/C(Cl)=[CH:1]\[CH3:3])[OH:2]
broken C1–H4, O2–C3; formed C1–C3, O2–H4
barrier 102.0 kcal/mol, ΔE -9.9 kcal/mol


CN[C:3]#[C:4]CF.C[N:2](S)C(Cl)=[CH2:1]>>CN[C:3]1=[C:4](CF)[N+:2](C)(S)[C-](Cl)[CH2:1]1
formed C1–C3, N2–C4
barrier 28.4 kcal/mol, ΔE -1.7 kcal/mol

CN(S)[C:2](Cl)=[CH2:1].CN[C:3]#C[CH2:4]F>>CN[C:3](=C=[CH:4]F)[C:2](Cl)(N(C)S)[CH3:1]
broken C4–H5; formed C1–H5, C2–C3
barrier 36.1 kcal/mol, ΔE -33.9 kcal/mol